Easiest reactions found, calculated (gas phase, no zero-point energy; reactants and products apart; closed-shell steps only; from a machine-learned potential)

Start: C=CN(C)C.CC(=O)CN=C=S

| product | barrier (kcal/mol) | reaction energy (kcal/mol) | kind |
|---|---|---|---|
| C=C(CN=C=S)OC(C)N(C)C | 25.1 ± 0.8 | -7.5 ± 0.8 | addition |


Start: C=CN(C)C.FCCN=C=S

| product | barrier (kcal/mol) | reaction energy (kcal/mol) | kind |
|---|---|---|---|
| CN(C)C1C/C(=N\CCF)S1 | 21.1 ± 0.8 | -11.8 ± 0.8 | [2+2] cycloaddition |
| C=CN(C)CC(=S)NCCF | 70.5 ± 0.8 | -21.8 ± 0.8 | addition |


Start: C=CN(C)C.CC(C)CN=C=S

| product | barrier (kcal/mol) | reaction energy (kcal/mol) | kind |
|---|---|---|---|
| CC(C)[C@H](N=C=S)[C@@H](C)N(C)C | 49.8 ± 0.8 | -19.9 ± 0.8 | addition |


Start: C=CN(C)C.[SiH3]CN=C=S

| product | barrier (kcal/mol) | reaction energy (kcal/mol) | kind |
|---|---|---|---|
| C[N+](C)=CC/C([S-])=N\C[SiH3] | 22.5 ± 0.7 | 9.6 ± 0.7 | addition |


Start: C=CN(C)C.NCCN=C=S

| product | barrier (kcal/mol) | reaction energy (kcal/mol) | kind |
|---|---|---|---|
| C[N+](C)=CC/C([S-])=N\CCN | 24.9 ± 0.8 | 18.8 ± 0.8 | addition |
| CC(C(=S)/N=C/CN)N(C)C | 37.7 ± 0.8 | -5.7 ± 0.8 | addition |
| CC(C(=S)/N=C\CN)N(C)C | 38.7 ± 0.8 | -5.3 ± 0.8 | addition |
| CC(NCCN=C=S)N(C)C | 47.8 ± 0.8 | -15.0 ± 0.8 | addition |


Start: C=CN(C)C.S=C=NCC1CO1

| product | barrier (kcal/mol) | reaction energy (kcal/mol) | kind |
|---|---|---|---|
| C[C@H](C(=S)/N=C/[C@H]1CO1)N(C)C | 36.1 ± 0.9 | -7.3 ± 0.8 | addition |
| C[C@H](C(=S)/N=C\[C@H]1CO1)N(C)C | 36.8 ± 0.8 | -5.6 ± 0.8 | addition |


Start: C=CN(C)C.O=CCN=C=S

| product | barrier (kcal/mol) | reaction energy (kcal/mol) | kind |
|---|---|---|---|
| C[N+](C)=CC/C([S-])=N\CC=O | 20.2 ± 0.8 | 16.5 ± 0.8 | addition |


Start: C=CN(C)C.FC(F)(F)OCN=C=S

| product | barrier (kcal/mol) | reaction energy (kcal/mol) | kind |
|---|---|---|---|
| CN(C)C(CF)C(F)(F)OCN=C=S | 79.5 ± 2.3 | -6.7 ± 1.0 |  |


Start: CC(=O)O.CN=C=S

| product | barrier (kcal/mol) | reaction energy (kcal/mol) | kind |
|---|---|---|---|
| CNC(=S)OC(C)=O | 18.0 ± 0.6 | -7.1 ± 0.6 | addition |
| C=NC(=S)C(C)(O)O | 61.0 ± 0.6 | 19.4 ± 0.6 | addition |
| C=NC(=S)OC(C)O | 62.2 ± 0.6 | 20.8 ± 0.6 | addition |


Start: C#CCCN=C=S.CC(=O)O

| product | barrier (kcal/mol) | reaction energy (kcal/mol) | kind |
|---|---|---|---|
| C=C(CCN=C=S)OC(C)=O | 29.3 ± 0.8 | -26.5 ± 0.8 | addition |
| C#CCC/N=C(/S)OC(C)=O | 40.8 ± 0.8 | 5.8 ± 0.8 | addition |
| CC(O)(O)C=C=CCN=C=S | 41.2 ± 0.8 | 0.8 ± 0.8 | addition |


Start: CC(=O)O.S=C=NCS

| product | barrier (kcal/mol) | reaction energy (kcal/mol) | kind |
|---|---|---|---|
| CC(=O)O/C(S)=N\CS | 22.4 ± 0.7 | 5.7 ± 0.6 | addition |
| CC(O)(O)SCN=C=S | 36.0 ± 0.7 | 4.2 ± 0.6 | addition |
| CC(=O)SCN=C=S.O | 36.6 ± 0.6 | 2.5 ± 0.6 |  |
| C=C(O)O/C(S)=N\CS | 45.3 ± 0.7 | 26.6 ± 0.7 | addition |
| CC(O)OC(=S)/N=C\S | 59.8 ± 0.7 | 8.2 ± 0.7 | addition |


Start: CC(=O)O.S=C=NCC1CC1

| product | barrier (kcal/mol) | reaction energy (kcal/mol) | kind |
|---|---|---|---|
| CC(=O)OC(=S)NCC1CC1 | 18.7 ± 0.8 | -6.7 ± 0.8 | addition |
| C=C(O)O/C(S)=N\CC1CC1 | 52.5 ± 0.8 | 32.6 ± 0.8 | addition |
| O=C(O)C/C(S)=N\CC1CC1 | 73.0 ± 0.8 | 1.5 ± 0.8 | addition |